Calculated reactions, lowest barriers found (gas phase, electronic energies; reactants and products apart; closed-shell steps only; from a machine-learned potential, ±2 kJ/mol)

C=C(N)C(C)CNC
  C[C@H]1CN(C)[C@]1(C)N   energy change 17 kJ/mol, Ea = 247 kJ/mol
  CNCC(C)C(C)=N   energy change -13 kJ/mol, Ea = 272 kJ/mol
  [CH-]=C([NH3+])C(C)CNC   energy change 301 kJ/mol, Ea = 322 kJ/mol
  C=C([NH3+])[C-](C)CNC   energy change 229 kJ/mol, Ea = 334 kJ/mol
  C=C(N)CC.C=NC   energy change 86 kJ/mol, Ea = 434 kJ/mol

CBC.COCOCOC(F)(F)F
  COC(F)(F)F.COCOB(C)C   energy change -194 kJ/mol, Ea = 245 kJ/mol
  C.CBOCOC.[CH]OC(F)(F)F   energy change 187 kJ/mol, Ea = 290 kJ/mol

CCC/C=C/C(N)O
  CCC/C=C/C=O.N   energy change 24 kJ/mol, Ea = 171 kJ/mol
  CCC/C=C/C=N.O   energy change 37 kJ/mol, Ea = 212 kJ/mol
  CCCC=C=CN.O   energy change 116 kJ/mol, Ea = 278 kJ/mol
  CCCC[C@H]1O[C@@H]1N   energy change 41 kJ/mol, Ea = 298 kJ/mol
  CC/C=C\C=C\O.N   energy change 58 kJ/mol, Ea = 318 kJ/mol
  C=CCCC.NC=O   energy change 3 kJ/mol, Ea = 319 kJ/mol
  C=CCCC.N=CO   energy change 48 kJ/mol, Ea = 385 kJ/mol

COCOCCCO.P
  COC.OCCCOP   energy change -37 kJ/mol, Ea = 398 kJ/mol